Easiest reactions found, calculated (gas phase, no zero-point energy; relative to separate molecules; products apart, ions in contact; closed-shell steps only)

# N/C(=C\O)CO.O=C=C(O)F

| product | reaction energy (kcal/mol) | barrier (kcal/mol) | kind |
|---|---|---|---|
| NC(CO)(CO)C(=O)C(=O)F | -61.1 ± 0.8 | 18.4 ± 0.8 | addition |

---

# CC1=NCC/C1=C\CO

| product | reaction energy (kcal/mol) | barrier (kcal/mol) | kind |
|---|---|---|---|
| C=CC1=CCN=C1C.O | 7.4 ± 0.6 | 63.0 ± 0.6 | loss of water |
| C[C-]1[NH+]=CC/C1=C\CO | 35.1 ± 0.7 | 72.9 ± 0.7 | [1,2] hydrogen shift |
| CC1=C(CCO)CC=N1 | -0.7 ± 0.6 | 78.3 ± 0.7 | [1,5] hydrogen shift |
| CC1=C(/C=C/O)CCN1 | 2.0 ± 0.6 | 95.8 ± 0.6 | [1,5] hydrogen shift |

---

# C=C1CO/C(=C\C)C(Cl)C1

| product | reaction energy (kcal/mol) | barrier (kcal/mol) | kind |
|---|---|---|---|
| C=C1C[C@H](C)C(=O)[C@@H](Cl)C1 | -22.1 ± 0.7 | 36.5 ± 0.7 | [3,3] sigmatropic shift |
| C=C1C[C@H](C)C(=O)[C@H](Cl)C1 | -21.3 ± 0.7 | 38.8 ± 0.7 | [3,3] sigmatropic shift |

---

# COC(N)ONCOO

| product | reaction energy (kcal/mol) | barrier (kcal/mol) | kind |
|---|---|---|---|
| COC=N.ONCOO | 10.6 ± 0.6 | 49.5 ± 0.6 |  |

---

# C[C@H](O)C#C[C@@](C)(N)Cl

| product | reaction energy (kcal/mol) | barrier (kcal/mol) | kind |
|---|---|---|---|
| CC(=N)C#CC(C)O.Cl | 12.1 ± 0.6 | 23.2 ± 0.6 | loss of hydrogen chloride |
| C#CC(C)(N)Cl.CC=O | 18.9 ± 0.6 | 78.7 ± 0.6 | loss of acetaldehyde |
| C[C@@H]1O/C1=C/[C@@](C)(N)Cl | 1.1 ± 0.6 | 79.6 ± 0.7 |  |

---

# C[C@]12CN=C[C@H](CO1)O2

| product | reaction energy (kcal/mol) | barrier (kcal/mol) | kind |
|---|---|---|---|
| C=N/C=C\COC(C)=O | 1.8 ± 0.6 | 56.2 ± 0.6 |  |
| C=O.CC1=[O+][CH-]C=NC1 | 62.3 ± 0.6 | 61.4 ± 0.7 | retro-cycloaddition |
| C=C1CN=CC(CO)O1 | 15.2 ± 0.6 | 64.4 ± 0.6 |  |
| CC1=CN=CC(O)CO1 | 13.8 ± 0.6 | 68.8 ± 0.6 |  |
| C=C1CN=CC(O)CO1 | 21.4 ± 0.6 | 75.7 ± 0.6 |  |
| C[C@]12CN[C][C@H](CO1)O2 | 31.6 ± 0.6 | 78.2 ± 0.7 | [1,2] hydrogen shift |
| CC12CN=C[C-](CO1)[OH+]2 | 74.0 ± 0.6 | 90.7 ± 0.6 | [1,2] hydrogen shift |
| C[C@H]1O[C@@H]2C=N[C@H]1OC2 | 8.0 ± 0.6 | 91.3 ± 0.7 |  |

---

# CSC([O-])S(C)(=O)=O

| product | reaction energy (kcal/mol) | barrier (kcal/mol) | kind |
|---|---|---|---|
| CS(=O)[O-].CSC=O | -0.6 ± 0.6 | 3.3 ± 0.6 | dissociation |
| COC([S-])S(C)(=O)=O | 4.7 ± 0.6 | 59.8 ± 0.6 | [1,3] shift of a group |
| CSOC=S(C)(=O)[O-] | 45.2 ± 0.6 | 71.6 ± 0.6 | [1,2] shift of a group |

---

# C[SiH2][C@@H]1CC[C@@](N)(S)CC1

| product | reaction energy (kcal/mol) | barrier (kcal/mol) | kind |
|---|---|---|---|
| C[SiH2][C@@H]1CC[C@@]([NH3+])([S-])CC1 | 21.7 ± 0.7 | 37.2 ± 0.7 | [1,3] hydrogen shift |

---

# N=C(F)C1C=NCO1

| product | reaction energy (kcal/mol) | barrier (kcal/mol) | kind |
|---|---|---|---|
| N=CF.c1cocn1 | 5.3 ± 0.6 | 59.1 ± 0.6 |  |
| C=NCC(=O)C(=N)F | 8.6 ± 0.6 | 60.5 ± 0.6 |  |
| C=NC(C=O)C(=N)F | 9.5 ± 0.6 | 65.2 ± 0.6 |  |
| C1=COCN1.N#CF | 44.8 ± 0.6 | 66.9 ± 0.6 |  |
| F.N=C=C1C=NCO1 | 30.3 ± 0.6 | 67.6 ± 0.6 | loss of hydrogen fluoride |
| [C-]#[N+]COCC(=N)F | 22.9 ± 0.6 | 71.4 ± 0.6 |  |
| N=C(F)C1[CH-][NH+]=CO1 | 41.8 ± 0.6 | 74.1 ± 0.6 | [1,2] hydrogen shift |
| C1=NCOC1.N#CF | 36.8 ± 0.6 | 108.9 ± 0.6 |  |

---

# C/N=C1/SCN2NN12.SCNOCS

| product | reaction energy (kcal/mol) | barrier (kcal/mol) | kind |
|---|---|---|---|
| C/N=C(\SCNOCS)N1NN1CS | 0.6 ± 1.0 | 56.1 ± 1.0 |  |

---

# CN1CNCSSC1(C)C

| product | reaction energy (kcal/mol) | barrier (kcal/mol) | kind |
|---|---|---|---|
| C=NCN(C)C(C)(C)SS | 17.3 ± 0.7 | 41.4 ± 0.7 |  |
| C=NCSSC(C)(C)NC | 9.3 ± 0.7 | 48.5 ± 0.7 |  |
| CN(CNC=S)C(C)(C)S | 4.5 ± 0.7 | 69.4 ± 2.1 |  |
| [CH2-][NH+](C)C(C)(C)SSC=N | 66.8 ± 0.7 | 75.7 ± 0.7 |  |

---

# CS[C@]1(C)C[C@]1(O)CF

| product | reaction energy (kcal/mol) | barrier (kcal/mol) | kind |
|---|---|---|---|
| C=C(SC)C(C)(O)CF | -6.4 ± 0.6 | 69.2 ± 2.1 |  |
| C=C(O)C(C)(CF)SC | -6.3 ± 0.6 | 77.5 ± 0.7 |  |
| CSC1(C)C/C1=C\F.O | 25.8 ± 0.6 | 86.3 ± 0.6 | loss of water |
| C=C1CC1(O)CF.CS | 38.0 ± 0.6 | 88.3 ± 0.6 | loss of methanethiol |